Computed reactions, easiest found (gas phase, no zero-point energy; reactants and products apart; machine-learned potential, ±0.3 kcal/mol)

product, barrier, reaction energy (kcal/mol)

**CC#N.S**
CC(=N)S	50.2	-4.6
C[C]NS	59.6	48.5
C=C=N.S	85.0	27.9
CS.[C-]#[NH+]	107.2	26.9